Computed reactions, easiest found (gas phase, no zero-point energy; reactants and products apart; closed-shell steps only)

product, barrier, reaction energy (kcal/mol)

Start: C[C@H]1C/C(=N/SCBr)[C@@H]1C
C=CC(C)C(=C)NSCBr	57.6 ± 0.7	4.2 ± 0.7
Start: N#CC=S
[C-]#[N+]C=S	55.8 ± 0.3	19.4 ± 0.3  ([1,2] shift of a group)
Start: C=C1[C]NN1F
C=C(C#[NH+])[N-]F	15.7 ± 0.5	-17.3 ± 2.0  (ring opening)
C=C1C=NN1F	43.4 ± 0.5	-35.4 ± 0.4  ([1,2] hydrogen shift)
FCC1=C2NN12	53.7 ± 0.4	-17.5 ± 0.4
Start: C=C=C(N)C#CSCCC
C=C=C(N)C=C=S.C=CC	41.6 ± 0.7	11.7 ± 0.7  (loss of propene)
C=C1C(N)=C=C1SCCC	46.7 ± 0.7	16.0 ± 0.7  (ring closure (ring of 4))
C=CC(N)=C=[C-]/[S+]=C\CC	49.5 ± 0.7	17.4 ± 2.1  ([1,6] hydrogen shift)
C=C(CCC)C(N)=C=C=S	64.7 ± 0.9	-31.9 ± 0.7  ([1,5] shift of a group)
C=C1C(=N)/C1=C/SCCC	78.4 ± 2.1	1.9 ± 0.7
C=C1C(=N)C=C1SCCC	79.6 ± 0.7	-28.7 ± 0.7
Start: CNC(CS)(CCl)OC
C/N=C(\CS)CCl.CO	53.5 ± 0.7	14.1 ± 0.6  (loss of methanol)
CN.CO/C(=C/S)CCl	61.1 ± 0.6	20.0 ± 0.6  (loss of methylamine)
CNC(S)(CCCl)OC	71.1 ± 0.6	0.0 ± 0.6
C[NH2+]C([CH-]Cl)(CS)OC	71.8 ± 0.6	57.1 ± 0.6  ([1,3] hydrogen shift)
C=S.CNC(CCl)OC	77.2 ± 0.7	27.3 ± 0.6
C/N=C(/CCl)OC.CS	77.5 ± 0.6	14.3 ± 0.6  (loss of methanethiol)
C/N=C(/CS)OC.CCl	82.6 ± 0.6	12.9 ± 0.6  (loss of chloromethane)
Start: CCC1=C(F)CNC1O
CC/C(C=O)=C(\F)CN	39.5 ± 0.6	5.0 ± 0.6
CCC1=C(F)CN=C1.O	47.4 ± 0.7	6.9 ± 0.6  (loss of water)
CCc1c[nH]cc1F.O	54.1 ± 0.7	-4.0 ± 0.7  (loss of water)
CC/C=C(\F)CNC=O	79.1 ± 0.6	-7.4 ± 0.6
CC[C@]12O[C@H]1NC[C@@H]2F	80.2 ± 0.6	9.1 ± 0.6
CC/C=C(\F)C/N=C\O	84.1 ± 0.7	7.3 ± 0.6
Start: C#CN1NS1.SC1=COPC1
C=C(C1OPCC1=S)N1NS1	21.5 ± 0.8	-48.8 ± 0.8  (addition)
S[C@]12C=C=NNS[C@H]1OPC2	22.5 ± 0.8	-60.4 ± 0.8
C=C(C1OPC=C1S)N1NS1	32.5 ± 0.8	-49.7 ± 0.8  (addition)
Start: BC(C)(C)C.Cc1ocnc1C#N
C[C@H]1OC=N[C@@]1(BC(C)(C)C)C#N	14.1 ± 0.9	-15.5 ± 0.9  (addition)
Start: C=NC(C)(N)/C(=N/C)PO
C=N[C@](C)(N)[C@@H]1N(C)P1O	45.7 ± 2.1	-8.3 ± 0.7
C=N[C@]1(C)N[C@]1(NC)PO	53.9 ± 0.7	17.2 ± 0.7
C/N=C(\PO)C(C)=N.C=N	59.4 ± 0.8	19.7 ± 0.7
C=N[C@]1(PO)N(C)[C@@]1(C)N	72.9 ± 0.7	14.8 ± 0.7
C.C=NC(=N)/C(=N/C)PO	112.5 ± 0.7	17.7 ± 0.7  (loss of methane)
Start: CC1(CCN)COC1
CC1(CO)CCNC1	62.4 ± 0.6	-23.4 ± 0.6
C=C(C)CCN.C=O	65.2 ± 0.6	8.2 ± 0.6  (retro-[2+2] cycloaddition)
C=CC1(C)COC1.N	72.7 ± 0.6	15.4 ± 0.6  (loss of ammonia)
NCCC1(CO)CC1	96.8 ± 2.1	-6.0 ± 0.6
Start: CNN(C)C([SiH3])=C=O
C/N=N/C.OC#C[SiH3]	30.8 ± 0.6	29.2 ± 0.6
C=NNC.OC#C[SiH3]	44.8 ± 0.6	31.3 ± 0.6
C/N=C(/[SiH3])C=O.C=N	46.8 ± 0.6	0.2 ± 0.6
Start: COC[C@H](N)[C@H](N)O
COCC(N)C=O.N	40.4 ± 0.6	14.2 ± 0.6  (loss of ammonia)
COCC(N)C=N.O	57.4 ± 0.6	16.2 ± 0.6  (loss of water)
COC/C(N)=C\N.O	63.7 ± 0.6	17.6 ± 0.6  (loss of water)
CO[CH-][C@H]([NH3+])[C@H](N)O	78.1 ± 0.6	63.4 ± 0.6  ([1,3] hydrogen shift)
CO[C@H](N)C[C@H](N)O	99.2 ± 0.6	-4.6 ± 0.6